Calculated reactions, lowest barriers found (gas phase, no zero-point energy; products apart; from a machine-learned potential, ±0.6 kcal/mol)

C=CC(C)(Br)C(=S)CO
→ Br.C=CC(=C)C(=S)CO: barrier 41 kcal/mol, reaction energy 17 kcal/mol
→ CC1(Br)CCS/C1=C\O: barrier 51 kcal/mol, reaction energy -24 kcal/mol
→ C[C@H]1OCC(=S)[C@]1(C)Br: barrier 55 kcal/mol, reaction energy -14 kcal/mol
→ C=CC(C)(Br)/C(S)=C\O: barrier 55 kcal/mol, reaction energy 0 kcal/mol
→ C[C@H]1OCC(=S)[C@@]1(C)Br: barrier 57 kcal/mol, reaction energy -15 kcal/mol
→ CC1(Br)CCOCC1=S: barrier 60 kcal/mol, reaction energy -14 kcal/mol
→ C#C.C/C(Br)=C(\S)CO: barrier 63 kcal/mol, reaction energy 41 kcal/mol
→ C=CC(C)(Br)C=S.C=O: barrier 96 kcal/mol, reaction energy 22 kcal/mol